Calculated relative energies of isomers, kcal/mol (gas phase, electronic energies; best shapes found)

isomer,energy
CCC1C=CSC1=O,0.0
O=C1CCCC=CS1,4.9 ± 0.6
O=C1CCC=CCS1,7.1 ± 0.6
O[C@]12CC[C@H]1C=CS2,20.7 ± 0.6
O=C1CCC1CC=S,29.4 ± 0.6
O=C1CCC1/C=C\S,30.0 ± 0.6
OC1=CCC1/C=C\S,43.7 ± 0.6
OC1=[S+][CH-]C=CCC1,50.9 ± 0.6

isomer,energy
CC1=CN=C(C)C1,0.0
C/C=C1\CC(C)=N1,25.3 ± 0.5
C=C(C)N=C=CC,30.5 ± 0.5
CC#CN=C(C)C,33.5 ± 0.5
C#C/N=C(/C)CC,37.7 ± 0.5
CC1=N[C]C(C)C1,66.4 ± 2.1

isomer,energy
O=C1NN=C/C1=C\C1=CC1,0.0
N/N=C\C(=C=C=O)C1=CC1,46.4 ± 0.7
[NH-][N+]1=C/C(=C/C2=CC2)C1=O,50.1 ± 0.7
N=NC(C=C=O)C=C1C=C1,54.2 ± 0.7
N=N[C@H]1C(=C=O)[C@@H]1C1=CC1,64.8 ± 0.7

isomer,energy
Cc1cc(C)c(C#N)s1,0.0
C=c1cc(C)c(=C=N)s1,39.2 ± 0.7
C=c1cc(C)sc1=C=N,41.4 ± 0.6
C=C1C=C(C)SC12C=N2,57.8 ± 0.6